[3,3] sigmatropic shift, calculated barrier and reaction energy (gas phase, no zero-point energy; closed-shell steps only)

(barrier, reaction energy; kcal/mol)
NC1=NOC2C=C2C1 → NC1(N=O)CC12C=C2: 49.0 ± 0.6, 33.4 ± 0.6
C=C=C=C(N)N=C=C → C=C(C#CN)CC#N: 21.5 ± 0.6, -32.1 ± 0.6
C=NC(=C)OC#N → C=C=NCN=C=O: 27.8 ± 0.5, -19.1 ± 0.5
C=CC(CC)OC=S → CC/C=C/CSC=O: 31.1 ± 0.6, -10.9 ± 0.6
C=NNCC(=C)C → C=C(C)CCN=N: 33.1 ± 0.5, -3.0 ± 0.5
NC1=NOC2C=C2C1 → N[C@@]1(N=O)CC2=C[C@H]21: 67.9 ± 0.6, 56.3 ± 0.6
C=NC[C@@H]1C=CC[C@H]1C → C=NC[C@H]1C=C[C@H](C)C1: 46.4 ± 0.7, 0.3 ± 0.6
C#CCC(Cl)(C#N)C1=NCC1 → C=C=CN=C=C(Cl)C1=NCC1: 52.4 ± 0.8, 25.6 ± 0.8
CC#CC1(CC)CC1=O → C=C1OC(C)=C=C1CC: 32.5 ± 0.4, 7.6 ± 0.4
COC#COC(O)(F)/N=C\F → COC(=C=O)C(F)/N=C(/O)F: 17.6 ± 0.8, -36.3 ± 0.8
C=C=CN(C)OC=O → C=C(/C=N/C)OC=O: 26.0 ± 0.6, -51.1 ± 0.6
C=C[C@@H](C)[C@H](P)C=O → C/C=C\CO/C=C/P: 48.5 ± 0.6, 12.7 ± 0.6